Loss of methane, calculated reaction energy and barrier (electronic energies, gas phase; products apart; closed-shell steps only)

(reaction energy, barrier; kcal/mol)
C/N=N\C=C\P → C.N#[N+]/[C-]=C/P: +18.2 ± 0.4, 54.7 ± 2.0
CC/C(N)=C(/N)O → C.C=C(N)C(N)=O: -8.5 ± 0.5, 59.4 ± 0.5
CC/C(=C/OC)C1(C)[BH2-][OH+]1 → C.CCC(/C=[O+]/C)=C1/[BH2-]O1: +4.2 ± 0.7, 70.0 ± 0.7
CC(=O)NS → C.O=C=NS: +18.0 ± 0.3, 83.3 ± 0.3
CO/C(CN)=N/C(C)C → C.C/C=N\C(=C/N)OC: +26.3 ± 0.6, 88.5 ± 0.6
C=C1CC/C1=C(\C)O → C.C=C1CCC1=C=O: +19.2 ± 0.3, 91.8 ± 0.4
CC(O)(CCl)PCF → C.O=C(CCl)PCF: +15.3 ± 0.6, 92.8 ± 0.6
CO[C@@](C)(F)[C@H](C)[C@H](C)O → C.CO[C@@](C)(F)[C@H](C)C=O: +13.1 ± 0.7, 93.5 ± 0.7
CCCC(S)CC → C.CCCC1CS1: +16.6 ± 0.5, 94.1 ± 2.1
CC(O)CC(N)(F)F → C.NC(F)(F)CC=O: +16.1 ± 0.6, 94.6 ± 0.6
C[C@@H]1OCC[Si@@H](C)P1 → C.C[SiH]1CCOC=P1: +15.4 ± 0.6, 97.4 ± 0.6
C=C[C@@](C)(NC)[C@H](C)C=O → C.C=C/C(=N/C)C(C)C=O: +12.6 ± 0.7, 108.9 ± 0.7